Calculated reaction energies (gas phase, no zero-point energy; products apart; machine-learned potential, ±3 kJ/mol)

# CC(C)(C)/C=[NH+]\[B-](F)(F)F
→ CC(C)(C)C(F)NB(F)F: ΔE 48 kJ/mol
→ CC(C)(C)C#[N+][B-](F)(F)F.[H][H]: ΔE 110 kJ/mol
# CC#CN(C)P
→ C/C=[C-]/[N+](C)=P: ΔE 65 kJ/mol
→ CN=C=C(C)P: ΔE -59 kJ/mol
→ C=[N+](P)/[C-]=C/C: ΔE 133 kJ/mol
→ C=C[C]N(C)P: ΔE 87 kJ/mol
# O=C=C(C#CSS)C=O
→ O=C=C(C=O)C=C=S=S: ΔE 28 kJ/mol
→ O=CC(=C=C=S)C(=O)S: ΔE -5 kJ/mol
→ O=C=C(C=O)C1=CS1=S: ΔE 69 kJ/mol
# C=C(C)[C@@H](O)[C@@](N)(O)Cl
→ C=C(C)C(O)C(=N)O.Cl: ΔE 29 kJ/mol
→ C=C(C)C(O)C(=O)Cl.N: ΔE 30 kJ/mol
→ CC(C)=CO.N=C(O)Cl: ΔE 53 kJ/mol
→ C=C(C)C(O)C(=N)Cl.O: ΔE 44 kJ/mol